Computed reactions, easiest found (electronic energies, gas phase; products apart; ±0.8 kcal/mol)

Reactant: C=CC(Cl)O/C=C/CC(=O)O
Product: O=CC(C/C=C/Cl)CC(=O)O
Barrier: 32 kcal/mol
Reaction energy: -18 kcal/mol

Reactant: C=CC(Cl)O/C=C/CC(=O)O
Product: C/C=C\Cl.O=C=CCC(=O)O
Barrier: 52 kcal/mol
Reaction energy: 5 kcal/mol

Reactant: C=CC(Cl)O/C=C/CC(=O)O
Product: C=C=CO/C=C/CC(=O)O.Cl
Barrier: 54 kcal/mol
Reaction energy: 33 kcal/mol

Reactant: C=CC(Cl)O/C=C/CC(=O)O
Product: C=CC(Cl)O/C=C/C=C(O)O
Barrier: 74 kcal/mol
Reaction energy: 21 kcal/mol

Reactant: C=CC(CF)O/C=C/CC(=O)O
Product: O=CC(C/C=C\CF)CC(=O)O
Barrier: 36 kcal/mol
Reaction energy: -16 kcal/mol

Reactant: C=CC(CF)O/C=C/CC(=O)O
Product: C=C/C=C/F.O=CCCC(=O)O
Barrier: 47 kcal/mol
Reaction energy: 1 kcal/mol

Reactant: C=CC(CF)O/C=C/CC(=O)O
Product: C/C=C/CF.O=C=CCC(=O)O
Barrier: 50 kcal/mol
Reaction energy: 4 kcal/mol

Reactant: C=CC(CF)O/C=C/CC(=O)O
Product: C=CCOC(C=C)CF.O=C=O
Barrier: 51 kcal/mol
Reaction energy: -2 kcal/mol

Reactant: C=CC(CF)O/C=C/CC(=O)O
Product: C=C[C@H](CF)O[C@@H]1CCC(=O)O1
Barrier: 56 kcal/mol
Reaction energy: -14 kcal/mol

Reactant: C=CC(CF)O/C=C/CC(=O)O
Product: C=C=CCF.O=CCCC(=O)O
Barrier: 60 kcal/mol
Reaction energy: 16 kcal/mol

Reactant: C=CC(CF)O/C=C/CC(=O)O
Product: C=C[C@H](CF)O[C@@H]1C=C[C@H](O)O1
Barrier: 75 kcal/mol
Reaction energy: 13 kcal/mol

Reactant: C=CC(CF)O/C=C/CC(=O)O
Product: C=CC(CF)O/C=C/C.O=C=O
Barrier: 76 kcal/mol
Reaction energy: -5 kcal/mol